Reactions found by calculation (electronic energies, gas phase; reactants and products apart; closed-shell steps only; from a machine-learned potential)

C=C1SC[C@@H:1]2C[C@H]1S[C@H:2]2[F:3] → C=C1SC[C:1]2=[CH:2]SC1C2.[FH:3] (loss of hydrogen fluoride): broken C1–H4, C2–F3; formed F3–H4; Ea = 269 ± 3 kJ/mol   ΔE 148 ± 3 kJ/mol

F[C@@H:4]1[C@H]2CSC(=[CH2:1])[C@H:2](C2)[S:3]1 → F[C:4](C1CSC([CH3:1])=[CH:2]C1)=[S:3] (rearrangement): broken C2–S3, C4–H5; formed C1–H5; Ea = 340 ± 9 kJ/mol   ΔE 26 ± 3 kJ/mol

C=C(O)[C@@H]1[C@@H](Cl)N[O:1][C@:2]1(F)[OH:3] → C=C(O)[C@H]([C@@H](Cl)N[OH:1])[C:2](F)=[O:3] (rearrangement): broken O1–C2, O3–H4; formed O1–H4; Ea = 185 ± 3 kJ/mol   ΔE 9 ± 3 kJ/mol

CC(CC[C:2](F)=[CH2:1])[NH2:3] → C[C@H]1CC[C@:2](F)([CH3:1])[NH:3]1 (rearrangement): broken N3–H4; formed C1–H4, C2–N3; Ea = 216 ± 2 kJ/mol   ΔE -92 ± 2 kJ/mol

C=C(F)CC[CH:1]([CH3:2])[NH2:3] → C=C(F)CC[CH:1]=[CH2:2].[NH3:3] (loss of ammonia): broken C1–N3, C2–H4; formed N3–H4; Ea = 306 ± 2 kJ/mol   ΔE 73 ± 2 kJ/mol

C=[C:1]([F:2])[CH2:3]CC(C)N → C=[C:1]=[CH:3]CC(C)N.[FH:2] (loss of hydrogen fluoride): broken C1–F2, C3–H4; formed F2–H4; Ea = 324 ± 2 kJ/mol   ΔE 113 ± 2 kJ/mol

CC(N)CC[C:2](=[CH2:1])[F:3] → CC(N)CC[C:2]#[CH:1].[FH:3] (loss of hydrogen fluoride): broken C1–H4, C2–F3; formed F3–H4; Ea = 327 ± 2 kJ/mol   ΔE 114 ± 2 kJ/mol

CC(N)C[CH2:3][C:2](F)=[CH2:1] → C[C@H](N)C[C@@H:3]1[CH2:1][C@@H:2]1F (rearrangement): broken C3–H4; formed C1–C3, C2–H4; Ea = 346 ± 2 kJ/mol   ΔE 49 ± 2 kJ/mol

C=C(F)C[CH2:1][CH:2](C)[NH2:3] → C=C(F)C[CH3:1].C[CH:2]=[NH:3] (fragmentation): broken C1–C2, N3–H4; formed C1–H4; Ea = 437 ± 2 kJ/mol   ΔE 74 ± 2 kJ/mol

C=CC(=[NH:1])[C:2](=C=O)[CH:3]=O → C=CC([NH2:1])=[C:2]=C=O.[O+]#[C-:3] (loss of carbon monoxide): broken C2–C3, C3–H4; formed N1–H4; Ea = 153 ± 3 kJ/mol   ΔE 44 ± 3 kJ/mol

N=C(C(C=[O:4])=[C:3]=O)[CH:2]=[CH2:1] → N=C1C2=C[O:4][CH2:1][CH:2]1[C:3]2=O (rearrangement): formed C1–O4, C2–C3; Ea = 350 ± 3 kJ/mol   ΔE 245 ± 3 kJ/mol

C1OC[N:3]2C(=[CH:1]2)[NH:2]1 → C1OC[N:3]=C2[CH2:1][N:2]12 (rearrangement): broken C1–N3, N2–H4; formed C1–N2, C1–H4; Ea = 141 ± 2 kJ/mol   ΔE -132 ± 2 kJ/mol

C1=C2N1C[O:3][CH2:2][NH:1]2 → C1=C([N:1]=[CH2:2])N1C[OH:3] (rearrangement): broken N1–H4, C2–O3; formed O3–H4; Ea = 252 ± 2 kJ/mol   ΔE 10 ± 2 kJ/mol

O=[C:3]([N:2]=C=[CH2:1])[OH:4] → C([CH3:1])#[N:2].O=[C:3]=[O:4] (loss of carbon dioxide): broken N2–C3, O4–H5; formed C1–H5; Ea = 117 ± 2 kJ/mol   ΔE -156 ± 2 kJ/mol

C=C=[N:1][C:2](=O)[OH:3] → C=C=[NH:1].O=[C:2]=[O:3] (loss of carbon dioxide): broken N1–C2, O3–H4; formed N1–H4; Ea = 165 ± 2 kJ/mol   ΔE -40 ± 2 kJ/mol

OC(N=C=[CH2:1])=[O:2] → OC(=NC#[CH:1])[OH:2] ([1,5] hydrogen shift): broken C1–H3; formed O2–H3; Ea = 176 ± 2 kJ/mol   ΔE 71 ± 2 kJ/mol

C=[C:1]=N[C:2](=O)[OH:3] → C=[C:1](N=[C:2]=O)[OH:3] ([1,3] shift of a group): broken C2–O3; formed C1–O3; Ea = 178 ± 2 kJ/mol   ΔE -43 ± 2 kJ/mol

C1=C2C1[N:4]=N[CH2:3]2.CC[C:2](CN)=[CH2:1] → CC[C@@H:2](CN)[CH2:1][N:4]1N=[CH:3]C2=C[C@H]21 (addition): broken C3–H5; formed C1–N4, C2–H5; Ea = 185 ± 4 kJ/mol   ΔE -100 ± 4 kJ/mol

O/[C:1](C=[C:2]=C[SH:3])=[CH:4]/S → O[C:1]1([CH2:4]S)C=[C:2]1C=[S:3] (rearrangement): broken S3–H5; formed C1–C2, C4–H5; Ea = 143 ± 2 kJ/mol   ΔE 81 ± 2 kJ/mol

S/C=[C:2](/[OH:1])[CH:3]=C=[CH:4]S → SC=[C:2]=[O:1].S[CH2:4]C#[CH:3] (fragmentation): broken O1–H5, C2–C3; formed C4–H5; Ea = 215 ± 3 kJ/mol   ΔE 106 ± 2 kJ/mol

O/C(C=C=[CH:1]S)=[CH:2]/S → O/C(=C/C#[C:1]S)[CH2:2]S ([1,5] hydrogen shift): broken C1–H3; formed C2–H3; Ea = 217 ± 2 kJ/mol   ΔE -2 ± 2 kJ/mol

CN1CC(=O)[CH:3](Cl)[S:2][CH2:1]1 → CN(CC(=O)[C:3](Cl)=[S:2])[CH3:1] (rearrangement): broken C1–S2, C3–H4; formed C1–H4; Ea = 241 ± 3 kJ/mol   ΔE 78 ± 3 kJ/mol

CN1CC(=[O:4])[CH:3](Cl)[S:2][CH2:1]1 → CN(C/C(=[CH:3]/Cl)[OH:4])[CH:1]=[S:2] (rearrangement): broken C1–H5, S2–C3; formed O4–H5; Ea = 242 ± 3 kJ/mol   ΔE 16 ± 3 kJ/mol

ClC1SC[N:2]([CH3:1])[CH2:4]C1=[O:3] → ClC(SC[N:2]=[CH2:1])C([OH:3])=[CH2:4] (rearrangement): broken C1–H5, N2–C4; formed O3–H5; Ea = 249 ± 3 kJ/mol   ΔE 92 ± 3 kJ/mol

CN1CSC(Cl)C(=[O:1])[CH2:2]1 → CN1CSC(Cl)C([OH:1])=[CH:2]1 ([1,3] hydrogen shift): broken C2–H3; formed O1–H3; Ea = 320 ± 3 kJ/mol   ΔE 32 ± 3 kJ/mol

O=[C:1]1[O:2][C@@H:3]2C[C@:4]12Br → O=[C:1]=[C:4](Br)C[CH:3]=[O:2] (rearrangement): broken C1–O2, C3–C4; Ea = 98 ± 2 kJ/mol   ΔE -26 ± 2 kJ/mol

O=[C:1]1[O:2][C@@H:3]2[CH2:4][C@:5]12[Br:6] → O=[C:1]([C:5]([CH:3]=[O:2])=[CH2:4])[Br:6] (rearrangement): broken C1–O2, C3–C4, C5–Br6; formed C1–Br6; Ea = 188 ± 2 kJ/mol   ΔE -98 ± 2 kJ/mol

O=[C:1]1[O:2][C@@H:3]2C[C@:4]12Br → Br[C:4]1=[CH:3]C1.O=[C:1]=[O:2] (retro-[2+2] cycloaddition): broken C1–C4, O2–C3; Ea = 225 ± 2 kJ/mol   ΔE 6 ± 2 kJ/mol

COC(=O)[CH:1]([Cl:2])[O:3][CH:4]=N → COC(=O)[CH:1]=[O:3].N=[CH:4][Cl:2] (fragmentation): broken C1–Cl2, O3–C4; formed Cl2–C4; Ea = 233 ± 3 kJ/mol   ΔE 72 ± 3 kJ/mol

COC(=O)[CH:1](Cl)[O:2]C=[NH:3] → COC(=O)[CH:1](Cl)[NH:3]C=[O:2] ([1,3] shift of a group): broken C1–O2; formed C1–N3; Ea = 238 ± 3 kJ/mol   ΔE -81 ± 3 kJ/mol

COC(=O)C(Cl)[O:1][CH:2]=[NH:3] → COC(=O)C(Cl)[OH:1].[CH:2]#[N:3] (loss of hydrogen cyanide): broken O1–C2, N3–H4; formed O1–H4; Ea = 253 ± 3 kJ/mol   ΔE 26 ± 3 kJ/mol

C[O:1][C:2](=O)C(Cl)OC=[NH:3] → C[OH:1].O=[C:2]1C(Cl)OC=[N:3]1 (loss of methanol): broken O1–C2, N3–H4; formed O1–H4, C2–N3; Ea = 262 ± 3 kJ/mol   ΔE 63 ± 3 kJ/mol

COC(=[O:1])[CH:2](Cl)OC=N → CO/C([OH:1])=[C:2](/Cl)OC=N ([1,3] hydrogen shift): broken C2–H3; formed O1–H3; Ea = 312 ± 3 kJ/mol   ΔE 120 ± 3 kJ/mol

COC(=[O:1])[CH:2](Cl)[O:3][CH:4]=N → CO/C([OH:1])=[CH:2]/Cl.N=[C:4]=[O:3] (loss of isocyanic acid): broken C2–O3, C4–H5; formed O1–H5; Ea = 320 ± 9 kJ/mol   ΔE 58 ± 3 kJ/mol

C=[C:1]=C1OC[C@@H](Cl)[C@@:2]1(CCl)[Cl:3] → C=[C:1](C1=[C:2](CCl)C(Cl)CO1)[Cl:3] ([1,3] shift of a group): broken C2–Cl3; formed C1–Cl3; Ea = 209 ± 9 kJ/mol   ΔE -84 ± 3 kJ/mol

ClC[C@:2]1([Cl:3])C(=C=[CH2:1])OC[C@H]1Cl → ClC[C:2]1=C(C#[CH:1])OCC1Cl.[ClH:3] (loss of hydrogen chloride): broken C1–H4, C2–Cl3; formed Cl3–H4; Ea = 218 ± 4 kJ/mol   ΔE 44 ± 3 kJ/mol

C=C=C1O[CH2:1][C@@H:2]([Cl:3])[C@]1(Cl)CCl → C=C=C1O[CH:1]=[CH:2]C1(Cl)CCl.[ClH:3] (loss of hydrogen chloride): broken C1–H4, C2–Cl3; formed Cl3–H4; Ea = 289 ± 3 kJ/mol   ΔE 58 ± 3 kJ/mol

Cl[C@@H]1COC(=[C:2]=[CH2:1])[C@@]1(Cl)[CH2:3]Cl → Cl[C@@H]1COC2=[CH:2][CH2:1][C@H:3](Cl)[C@]21Cl (rearrangement): broken C3–H4; formed C1–C3, C2–H4; Ea = 450 ± 3 kJ/mol   ΔE -115 ± 3 kJ/mol